Calculated relative energies of isomers, kcal/mol (gas phase, electronic energies; best shapes found)

CCC(=O)/C=C/F < CCC1=CC(F)O1 < CCC1(F)C=CO1 < CCC1=[O+][C-](F)C1
0.0, 21.8 ± 0.5, 22.9 ± 0.5, 65.1 ± 0.5

CCc1c(C)ccn1C < CCC1=NC(C)C=C1C < CCC1(C)N=CC=C1C < C=C=C(C)/C(CC)=N/C
0.0, 3.1 ± 0.6, 4.8 ± 0.6, 41.8 ± 0.7

C/C=C/C(=C/NS)C(C)=O < CC(=O)C1=C[C@@H](C)[C@@H]1NS < CC(O)=C=CC(C)/C=N/S < C/C([O-])=C1\C[C@@H](C)[C@@H]1[NH+]=S
0.0, 15.8 ± 0.7, 30.4 ± 0.7, 40.5 ± 2.1

C=C1CNCC(=C=S)S1 < S=C1C[C@@]23CNC[C@@]12S3 < CC12CN1CC(=C=S)S2 < CC(=S)CNC=C=C=S < S=C1CNCC#CSC1 < C=[NH+]CC(=C)SC#C[S-]
0.0, 4.5 ± 0.6, 7.3 ± 0.6, 9.7 ± 0.7, 22.3 ± 0.6, 41.2 ± 0.6

C#CC1(C)S/C1=C/C < C#CC(C)(S)C#CC < C=C=C1C(=C)C1(C)S
0.0, 12.2 ± 0.6, 19.6 ± 0.6

O=C(CCS)SO < OCCC(=S)SO < O=S=C(S)CCO < OSC1(S)CCO1
0.0, 7.3 ± 0.5, 11.9 ± 0.5, 29.0 ± 0.5

C=C1CN=C(C)N=C1N < CC1=NC(=N)C2(C)CN12 < C=CC/N=C(/C)N=C=N
0.0, 15.1 ± 0.7, 27.1 ± 0.7

NOC(=O)[C@@H](Cl)[C@H](N)C=O < NOC(=O)C(Cl)/C(N)=C\O < NO[C@@]1(O)OC=C(N)[C@@H]1Cl < NOC(=O)[C@@H](Cl)[C@@H]1N[C@H]1O < N[C@H](C=O)[C@H](Cl)[C@@]1(O)NO1
0.0, 8.7 ± 0.7, 10.3 ± 0.7, 19.7 ± 0.7, 21.1 ± 0.7

CCC(S)(C#N)NSC < CCC(C#N)(NS)SC < CCC1(SC)[C]NSN1
0.0, 0.3 ± 0.6, 36.5 ± 0.7

C[BH-](C)[NH2+]CNC(C)=O < C[BH-](C)[NH2+]C/N=C(\C)O < C=C(O)NC[NH2+][BH-](C)C
0.0, 13.7 ± 0.6, 26.1 ± 0.6